Calculated reaction energies (gas phase, no zero-point energy; products apart; ±0.6 kcal/mol)

Start: NC(N)(CO)CC(=O)F

| product | reaction energy (kcal/mol) | kind |
|---|---|---|
| F.NC1(N)COC(=O)C1 | 2 | loss of hydrogen fluoride |
| F.NC1(CO)CC(=O)N1 | 16 | loss of hydrogen fluoride |
| NC1(N)COC(O)(F)C1 | 1 |  |
| F.NC(N)(C=C=O)CO | 32 | loss of hydrogen fluoride |
| NC(N)(/C=C(/O)F)CO | 27 | [1,3] hydrogen shift |

Start: F[C@H]1[C@H]2CS[C@@]12F

| product | reaction energy (kcal/mol) | kind |
|---|---|---|
| FC1(F)C=CCS1 | -40 |  |
| C=CC(F)C(F)=S | -18 |  |
| FC1=CCSC1F | -32 |  |
| FC(F)C1=CCS1 | -19 |  |